Easiest reactions found, calculated (gas phase, electronic energies; reactants and products apart; closed-shell steps only; ±0.5 kcal/mol)

From C#N.O=CC=O

| product | barrier (kcal/mol) | reaction energy (kcal/mol) | kind |
|---|---|---|---|
| C1=N[C@H]2O[C@H]2O1 | 37.9 | -4.2 |  |
| O=C1COC=N1 | 46.9 | -33.9 |  |
| N=COC=C=O | 48.5 | 3.6 | addition |
| C=NC(=O)C=O | 61.1 | -11.9 | addition |
| N#CO/C=C\O | 63.2 | 2.8 | addition |

From C=C(O)C#CN

| product | barrier (kcal/mol) | reaction energy (kcal/mol) | kind |
|---|---|---|---|
| CC(=O)C#CN | 54.5 | -12.3 | [1,3] hydrogen shift |
| CC(O)=C=C=N | 59.1 | -5.7 | [1,5] hydrogen shift |
| C#CN.C=C=O | 62.8 | 18.9 | loss of ketene |
| C=C=C=C=N.O | 65.9 | 22.6 | loss of water |
| C=C(O)C=C=N | 73.4 | -13.7 |  |
| C#CC#CN.O | 81.4 | 26.3 | loss of water |

From CC1CC/C(=C(\F)Cl)OC1=O

| product | barrier (kcal/mol) | reaction energy (kcal/mol) | kind |
|---|---|---|---|
| CC(=C=O)CCC(=O)C(F)Cl | 66.5 | 15.8 |  |
| CC(CC=C=C(F)Cl)C(=O)O | 93.4 | 19.6 |  |

From C=CC=C.OCCc1ccco1

| product | barrier (kcal/mol) | reaction energy (kcal/mol) | kind |
|---|---|---|---|
| C=C[C@H](C)[C@@H]1C=CO/C1=C/CO | 43.0 | -3.0 | addition |
| C=CC(=C)C1(CCO)C=CCO1 | 57.8 | -1.4 | addition |
| C/C=C/Cc1coc(CCO)c1 | 73.8 | -23.4 | addition |

From C#[N+][O-].Cc1ccco1

| product | barrier (kcal/mol) | reaction energy (kcal/mol) | kind |
|---|---|---|---|
| CC1=C[C@H]2ON=C[C@H]2O1 | 15.2 | -31.2 | [3+2] cycloaddition |
| C[C@]12C=NO[C@H]1C=CO2 | 16.9 | -29.6 | [3+2] cycloaddition |
| C[C@]12C=C[C@H](C=[N+]1[O-])O2 | 26.2 | -1.8 | [4+2] cycloaddition |
| O/N=C\Cc1ccco1 | 47.6 | -32.2 | addition |

From C=C/C=C/OC.O=CCC(=O)O

| product | barrier (kcal/mol) | reaction energy (kcal/mol) | kind |
|---|---|---|---|
| COC/C=C\CC(=O)CC(=O)O | 36.7 | -22.2 | addition |
| C=CC(COC)OC(=O)CC=O | 43.0 | -6.5 | addition |
| C=C=CC(OC)OCCC(=O)O | 50.5 | 4.8 | addition |

From O=CS.c1ccncc1

| product | barrier (kcal/mol) | reaction energy (kcal/mol) | kind |
|---|---|---|---|
| S[C@H]1O[C@H]2C=C[C@@H]1C=N2 | 42.0 | 20.9 | [4+2] cycloaddition |
| S[C@H]1O[C@H]2C=C[C@@H]1N=C2 | 44.1 | 22.7 | [4+2] cycloaddition |
| S=COC1C=CN=CC1 | 47.1 | 17.9 | addition |
| O=C(S)C1C=CCC=N1 | 50.7 | 3.3 | addition |
| O=C(S)C1C=CCN=C1 | 51.0 | 5.8 | addition |

From O=CCC(=O)O.c1ccoc1

| product | barrier (kcal/mol) | reaction energy (kcal/mol) | kind |
|---|---|---|---|
| O=C(O)C[C@H]1O[C@H]2C=C[C@@H]1O2 | 24.7 | 0.4 | [4+2] cycloaddition |
| O=CCC(=O)OC1CC=CO1 | 35.7 | -2.0 | addition |
| O=CC[C@]1(O)O[C@H]2C=C[C@@H]1O2 | 38.3 | 16.9 | [4+2] cycloaddition |
| O=C(O)CC(=O)C1C=CCO1 | 45.1 | -9.2 | addition |
| O=C(O)CC(=O)C1C=COC1 | 62.4 | -10.0 | addition |